[1,2] shift of a group: 6 computed examples (gas phase, no zero-point energy; closed-shell steps only; ±0.6 kcal/mol)

barrier in kcal/mol
CC1(F)CCNOC1=O>>CC1(F)CC[NH+]([O-])C1=O  29
CC/N=C1/CCS1>>CCN1[C]CCS1  49
C/N=C(/C)N(O)P>>C/N=C(/C)N=[PH2]O  50
OB1OCPC2NN12>>C=[PH]1OB(O)N2NC21  71
C/C([O-])=C\[N+](C)=O>>CO/N=C\C(C)=O  75
C#C/C(C)=C(\[O-])SC>>C#C/C(C)=[C-]\OSC  83